Isomers, calculated energies in kJ/mol (gas phase, electronic energies; best shapes found; ±3 kJ/mol)

C/C(=C/CN)C(=O)O < C=CC(C)C(=O)ON < C=C/C(C)=C(/O)ON
0, 167, 247

O=C(Cl)C1CC12COC2 < O=C=CCC1(Cl)COC1 < O/C(Cl)=C\C=C1COC1 < O/C(Cl)=C\CC1=COC1 < O/C(Cl)=C1\CC12COC2
0, 11, 43, 65, 134